Calculated reaction path (gas phase, no zero-point energy; machine-learned potential, ±0.6 kcal/mol)

C#CC1=NC(C)CC1 → C.C#CC1=CCC=N1 (loss of methane)

Reactant (Å):
C 0.512 3.631 -0.659
C 0.435 2.434 -0.527
C 0.243 1.023 -0.388
N 1.160 0.250 0.056
C 0.635 -1.120 0.135
C 0.610 -1.552 1.592
C -0.762 -1.111 -0.528
C -1.075 0.375 -0.740
H 0.606 4.684 -0.762
H 1.331 -1.760 -0.410
H 1.598 -1.457 2.038
H -0.084 -0.929 2.157
H 0.285 -2.589 1.673
H -0.742 -1.640 -1.479
H -1.501 -1.597 0.106
H -1.860 0.756 -0.085
H -1.365 0.618 -1.761

Transition state (Å), 78.1 kcal/mol above it:
C 0.522 3.478 -0.891
C 0.483 2.280 -0.742
C 0.404 0.868 -0.601
N 1.425 0.146 -0.111
C 0.962 -1.114 -0.015
C -0.386 -0.874 1.809
C -0.230 -1.323 -0.899
C -0.777 0.078 -0.719
H 0.572 4.531 -1.019
H 1.634 -1.896 0.311
H 0.355 -1.587 2.155
H -0.244 0.073 2.325
H -1.380 -1.289 1.966
H 0.103 -1.484 -1.930
H -0.896 -2.122 -0.589
H -0.849 -0.198 0.568
H -1.672 0.445 -1.200

Product (Å), at 17.6 kcal/mol:
C 0.552 3.432 -0.807
C 0.530 2.228 -0.860
C 0.496 0.807 -0.914
N 1.604 0.051 -0.409
C 1.292 -1.184 -0.574
C -0.873 -0.579 2.428
C -0.047 -1.396 -1.210
C -0.488 0.018 -1.389
H 0.574 4.492 -0.756
H 1.962 -1.975 -0.267
H -0.058 -1.297 2.442
H -0.697 0.177 3.187
H -1.811 -1.085 2.635
H 0.043 -1.937 -2.156
H -0.713 -1.979 -0.569
H -0.920 -0.100 1.453
H -1.422 0.342 -1.815

Changing bonds at start, saddle and product (Å; atoms numbered as listed): C5-C6 1.52, 2.28, 3.75; C8-H16 1.09, 1.32, 2.88; C6-H16 3.77, 1.49, 1.09